Isomers, calculated energies in kcal/mol (gas phase, no zero-point energy; best shapes found; machine-learned potential, ±0.5 kcal/mol)

CCC1(Br)CO[Si](C)(C)C1  0.0
C[C@H]1CO[Si](C)(C)[C@@]1(C)Br  0.7
C[C@H]1[C@@](C)(Br)CO[Si]1(C)C  1.1
C[C@H]1[C@@H](CBr)CO[Si]1(C)C  4.9

CC1(C=O)CCCCC1=O  0.0
C=CCCC(=O)/C(C)=C\O  17.4
C=CCC/C(O)=C(\C)C=O  18.7
CC(=C=O)CCCCC=O  26.7
C=CCC(C)(C=O)C(=C)O  32.6

C/C=C\C=C(/C)Cl  0.0
C=C/C=C\C(C)Cl  2.8
C=C(Cl)/C=C\CC  5.7
C[C@H]1C=C[C@@]1(C)Cl  9.8

[O-]C(O)c1ccc(Cl)cc1  0.0
[O-]OCc1ccc(Cl)cc1  71.8
OOCc1[c-]cc(Cl)cc1  84.0
ClC1=CC2OOCC2=C[CH-]1  87.9